Lowest calculated barriers found (electronic energies, gas phase; reactants and products apart; closed-shell steps only)

# CNC(N)(ON)C(=O)F
- CNC(=N)ON.F.[C-]#[O+]: ΔE = 11.6 ± 0.6 kcal/mol; barrier 43.2 ± 0.6 kcal/mol
- CN[C@@]1(N)ON[C@@]1(O)F: ΔE = 12.0 ± 0.6 kcal/mol; barrier 51.3 ± 0.7 kcal/mol
- C=N.NO/C(N)=C(/O)F: ΔE = 45.6 ± 0.6 kcal/mol; barrier 72.9 ± 0.6 kcal/mol


# COCc1ccno1
- COCC(=O)C=C=N: ΔE = -4.3 ± 0.6 kcal/mol; barrier 58.5 ± 0.6 kcal/mol
- C=C1CC=NO1.C=O: ΔE = 27.4 ± 0.6 kcal/mol; barrier 62.2 ± 0.6 kcal/mol
- CO/C=C1\C=CNO1: ΔE = 30.6 ± 0.6 kcal/mol; barrier 95.7 ± 0.6 kcal/mol
- C1=NOC2(C1)COC2: ΔE = 20.3 ± 0.6 kcal/mol; barrier 107.6 ± 0.6 kcal/mol


# CPCCC/N=N\CN
- CPCCCCN.N#N: ΔE = -59.2 ± 0.6 kcal/mol; barrier 43.9 ± 2.1 kcal/mol
- C=N/N=C/CCPC.N: ΔE = 0.5 ± 0.6 kcal/mol; barrier 44.0 ± 0.6 kcal/mol
- C=N/N=C/N.CCPC: ΔE = -1.9 ± 0.6 kcal/mol; barrier 74.5 ± 0.6 kcal/mol
- CPCCCN/N=C/N: ΔE = -12.9 ± 0.6 kcal/mol; barrier 81.8 ± 0.6 kcal/mol


# CC1(NCO)CCOC1
- C=O.CC1(N)CCOC1: ΔE = 15.8 ± 0.6 kcal/mol; barrier 40.5 ± 0.6 kcal/mol
- C=NC1(C)CCOC1.O: ΔE = 11.7 ± 0.6 kcal/mol; barrier 52.0 ± 0.6 kcal/mol
- CC1=CCOC1.NCO: ΔE = 16.1 ± 0.6 kcal/mol; barrier 71.8 ± 0.6 kcal/mol
- CC1([NH2+]CO)[CH-]OCC1: ΔE = 72.8 ± 0.6 kcal/mol; barrier 76.4 ± 0.6 kcal/mol
- C=C1CCOC1.NCO: ΔE = 19.2 ± 0.6 kcal/mol; barrier 77.2 ± 0.6 kcal/mol
- C[C@@]12CO[C@@H](CN1)C2.O: ΔE = -0.2 ± 0.6 kcal/mol; barrier 81.7 ± 0.7 kcal/mol
- C=CC(C)(CO)NCO: ΔE = 9.1 ± 0.6 kcal/mol; barrier 88.0 ± 0.6 kcal/mol
- CCOC/C(C)=N/CO: ΔE = 9.7 ± 0.6 kcal/mol; barrier 93.2 ± 0.7 kcal/mol
- C.OC/N=C1/CCOC1: ΔE = 15.2 ± 0.6 kcal/mol; barrier 102.5 ± 0.6 kcal/mol


# CSC#CSCN(C)CN
- C=NC.CSC(=C=S)CN: ΔE = 7.3 ± 0.7 kcal/mol; barrier 55.3 ± 0.7 kcal/mol
- CS[C]C1CN(CN)CS1: ΔE = 13.3 ± 0.7 kcal/mol; barrier 55.9 ± 2.1 kcal/mol
- C=N.CNCSC#CSC: ΔE = 20.8 ± 0.7 kcal/mol; barrier 59.9 ± 0.7 kcal/mol
- C#CSC.CN(C=S)CN: ΔE = 8.1 ± 0.7 kcal/mol; barrier 67.9 ± 2.1 kcal/mol
- CSC1[C]SCN(C)CN1: ΔE = 24.5 ± 0.7 kcal/mol; barrier 70.6 ± 2.1 kcal/mol


# C[C@]12C[C@H](S1)S2.OC1=NC1
- C[C@]12C[C@H](S1)S2.O=C1CN1: ΔE = -8.0 ± 0.7 kcal/mol; barrier 25.5 ± 0.7 kcal/mol